Lowest calculated barriers found (gas phase, no zero-point energy; products apart)

COC1=C(C)CC1=C=C(C)O
- COC1=C(C)C/C1=C\C(C)=O: activation energy 42.7 ± 0.4 kcal/mol; energy change -27.0 ± 0.4 kcal/mol  ([1,3] hydrogen shift)
- C=C(O)C#CC/C(C)=C/OC: activation energy 75.3 ± 0.4 kcal/mol; energy change -1.4 ± 0.4 kcal/mol
- C.COC1=C(C)CC1=C=C=O: activation energy 92.5 ± 0.5 kcal/mol; energy change 12.1 ± 0.4 kcal/mol  (loss of methane)

---

CC(F)P(C=O)CO
- C=O.CC(F)/P=C/O: activation energy 32.9 ± 0.6 kcal/mol; energy change 25.1 ± 0.6 kcal/mol  (loss of formaldehyde)
- C[C@@H](F)P1CO[C@@H]1O: activation energy 49.6 ± 0.6 kcal/mol; energy change 5.9 ± 0.6 kcal/mol
- CC=P(F)(C=O)CO: activation energy 56.3 ± 0.6 kcal/mol; energy change -0.1 ± 0.6 kcal/mol  ([1,2] shift of a group)
- C=CF.O/C=P\CO: activation energy 56.9 ± 0.6 kcal/mol; energy change 28.3 ± 0.6 kcal/mol
- C=CP(C=O)CO.F: activation energy 59.0 ± 0.6 kcal/mol; energy change 13.5 ± 0.6 kcal/mol  (loss of hydrogen fluoride)
- C=P(O)(C=O)C(C)F: activation energy 67.7 ± 0.6 kcal/mol; energy change 2.2 ± 0.6 kcal/mol  ([1,2] shift of a group)

---

CCC(O)C(=C=CC=S)CF
- CCC=O.FCC#CCC=S: activation energy 47.3 ± 0.8 kcal/mol; energy change 22.6 ± 0.8 kcal/mol
- CC/C(O)=C(/CF)C1=CC1S: activation energy 50.5 ± 0.8 kcal/mol; energy change 11.8 ± 0.8 kcal/mol
- C/C=C/O.FCC#CCC=S: activation energy 60.6 ± 0.8 kcal/mol; energy change 31.3 ± 0.8 kcal/mol
- CC[C@@H]1O[C@@]1(/C=C\C=S)CF: activation energy 68.8 ± 0.8 kcal/mol; energy change -1.4 ± 0.8 kcal/mol
- CCC=O.FCC=C=CC=S: activation energy 72.0 ± 0.8 kcal/mol; energy change 15.6 ± 0.8 kcal/mol
- CCC1OSCC=C=C1CF: activation energy 73.7 ± 0.8 kcal/mol; energy change 14.0 ± 0.8 kcal/mol
- CCC1OC(CC=S)=C1CF: activation energy 74.9 ± 0.8 kcal/mol; energy change 1.2 ± 0.8 kcal/mol

---

C/N=C(F)\C=C/OC(N)P
- C/N=C(/F)CC=O.NC=P: activation energy 27.9 ± 0.8 kcal/mol; energy change 3.4 ± 0.7 kcal/mol
- CN(/C(F)=C\C=O)C(N)P: activation energy 32.3 ± 0.7 kcal/mol; energy change -6.6 ± 0.7 kcal/mol  ([1,5] shift of a group)
- C=N/C(F)=C\COC(N)P: activation energy 47.0 ± 0.7 kcal/mol; energy change 10.5 ± 0.7 kcal/mol  ([1,5] hydrogen shift)
- C/N=C(F)\C=C/OC=N.P: activation energy 56.1 ± 0.8 kcal/mol; energy change 15.7 ± 0.7 kcal/mol

---

C/N=C(\N)[SiH]1[BH2-][NH+]=CO1
- C[N+]#C[SiH](N)[BH2-]NC=O: activation energy 26.0 ± 0.6 kcal/mol; energy change 11.2 ± 0.6 kcal/mol
- C/N=C(\N)[SiH]1BNCO1: activation energy 45.1 ± 0.6 kcal/mol; energy change -11.4 ± 0.6 kcal/mol  (hydrogen shift)
- CN/C(N)=[Si]1/[BH2-][NH+]=CO1: activation energy 46.1 ± 0.7 kcal/mol; energy change 21.0 ± 0.7 kcal/mol  ([1,3] hydrogen shift)
- CN=C=[Si]1[BH2-][NH+]=CO1.N: activation energy 71.4 ± 0.6 kcal/mol; energy change 44.8 ± 0.6 kcal/mol  (loss of ammonia)
- C/N=C1\[NH+]=CN[BH2-][SiH]1O: activation energy 75.8 ± 0.7 kcal/mol; energy change -2.5 ± 0.6 kcal/mol

---

C=NC1=C(N)COC1
- C=[NH+][C-]1COCC1=N: activation energy 34.0 ± 0.6 kcal/mol; energy change 20.3 ± 0.6 kcal/mol  ([1,4] hydrogen shift)
- C/N=C1/COCC1=N: activation energy 35.1 ± 0.6 kcal/mol; energy change 3.6 ± 0.6 kcal/mol  ([1,5] hydrogen shift)
- C=NC(=C)C(=[NH2+])C[O-]: activation energy 56.5 ± 0.6 kcal/mol; energy change 49.1 ± 0.7 kcal/mol  (ring opening)
- C[N-]C1=COCC1=[NH2+]: activation energy 59.1 ± 0.6 kcal/mol; energy change 28.1 ± 2.1 kcal/mol  ([1,4] hydrogen shift)
- C/N=C1/COC=C1N: activation energy 80.2 ± 0.6 kcal/mol; energy change 0.1 ± 0.6 kcal/mol  ([1,5] hydrogen shift)